Loss of methane: 10 computed examples (electronic energies, gas phase; reactants and products apart; closed-shell steps only; from a machine-learned potential)

(reaction energy, barrier; kcal/mol)
CP(C)CN.Cl → C.CP1CN1.Cl: 21 ± 1, 52 ± 1
CNC(C)/C(Br)=C\S → C.CN/C=C(/Br)C=S: 5 ± 1, 58 ± 1
CCOC(C)/C(C)=C\O → C.CCO/C=C(/C)C=O: 12 ± 1, 72 ± 1
CC(C)(C)/C=C\C=O → C.CC(C)=CC=C=O: 14 ± 1, 81 ± 1
C[Si](C)(C)CN → C.C[Si]1(C)CN1: 27 ± 1, 83 ± 1
CC1(S)CC[SiH2]O1 → C.S=C1CC[SiH2]O1: 12 ± 1, 89 ± 2
COCN → C.NC=O: -16 ± 1, 90 ± 2
CCC1(C)CC(N)=C1Br → C.CCC1=CC(N)=C1Br: 56 ± 1, 97 ± 2
C[Si](C)(C)CN → C.C[Si](C)=CN: 49 ± 1, 98 ± 1
CNC(C)SC → C.C/N=C/SC: 10 ± 1, 103 ± 1